Lowest calculated barriers found (gas phase, electronic energies; products apart; closed-shell steps only)

reaction, barrier, reaction energy (kcal/mol)
CCCC1=NCCO1 >> CCCC(=O)N1CC1  61.0 ± 0.6  17.1 ± 0.6
CCCC1=NCCO1 >> C/C=N\C(=O)CCC  69.4 ± 0.6  1.3 ± 0.6
CCCC1=NCCO1 >> CC/C=C1/NCCO1  76.0 ± 0.6  14.8 ± 0.6
CCCC1=NCCO1 >> CCC=C=NCCO  78.2 ± 0.6  31.9 ± 0.6
CCCC1=NCCO1 >> CCC/C=N/CC=O  86.4 ± 0.6  16.2 ± 0.6
CCNOC(O)(O)Br >> Br.CCNOC(=O)O  9.6 ± 0.6  -6.9 ± 0.6
CCNOC(O)(O)Br >> CCNOC(=O)Br.O  44.0 ± 0.6  1.8 ± 0.6
OC1=CN=C=CC1 >> C#C/N=C\C(=C)O  32.9 ± 0.5  -8.3 ± 0.5
OC1=CN=C=CC1 >> N#CC1C=C(O)C1  38.4 ± 2.1  -39.1 ± 0.5
OC1=CN=C=CC1 >> OC1=CC[C]N=C1  49.0 ± 0.6  14.0 ± 2.1
OC1=CN=C=CC1 >> OC12C=NC1=CC2  55.5 ± 0.5  34.1 ± 0.5
OC1=CN=C=CC1 >> OC1C=C[C]N=C1  55.7 ± 0.5  11.7 ± 0.5
OC1=CN=C=CC1 >> OC1C=NC#CC1  62.7 ± 0.5  26.8 ± 0.5
OC1=CN=C=CC1 >> O=C1CCC2=NC12  73.0 ± 0.5  -11.9 ± 0.5
OC1=CN=C=CC1 >> CC=C=NC=C=O  85.0 ± 0.5  -16.4 ± 0.5
CC[C@@H](C)[C@H](C)ON=C=O >> CCC(C)C(C)=O.N#CO  40.4 ± 0.7  -23.8 ± 0.7
CC[C@@H](C)[C@H](C)ON=C=O >> C=CC(C)CC.O=CN=O  68.0 ± 0.7  39.1 ± 2.1
CC[C@@H](C)[C@H](C)ON=C=O >> CC[C@@H](C)[C@H](C)N1OC1=O  72.2 ± 0.7  -0.6 ± 0.7